Computed activation energies (gas phase, no zero-point energy; machine-learned potential)

reaction, barrier (kcal/mol)
S=C(S)Cc1ccc(Cl)cc1 -> C=C1C=CC(Cl)=CC1.S=C=S | 51.3 ± 0.8
S=C(S)Cc1ccc(Cl)cc1 -> S=C1CC2(C=CC(Cl)=CC2)S1 | 55.2 ± 2.3
S=C(S)Cc1ccc(Cl)cc1 -> S=C1C[C@H]2C=CC(Cl)=C[C@@H]2S1 | 66.7 ± 2.3
S=C(S)Cc1ccc(Cl)cc1 -> Cc1ccc(Cl)cc1.S=C=S | 74.5 ± 0.8
S=C(S)Cc1ccc(Cl)cc1 -> S=C(S)/C=C1\C=CC(Cl)=CC1 | 86.1 ± 0.8
C=CCCC(=S)OC(F)(F)F -> C=CCSC(=C)OC(F)(F)F | 31.2 ± 0.8
C=CCCC(=S)OC(F)(F)F -> C=CCC=C=S.OC(F)(F)F | 49.2 ± 0.8
C=CCCC(=S)OC(F)(F)F -> C=CC/C=C(\S)OC(F)(F)F | 67.0 ± 0.8
C=CCCC(=S)OC(F)(F)F -> FC(F)(F)O[C@]12CC[C@@H]1CS2 | 82.6 ± 2.1
C=CCCC(=S)OC(F)(F)F -> C=CCC(C=S)OC(F)(F)F | 83.7 ± 0.8